CC(=O)C=O with 6 partners: lowest computed barriers found (gas phase, no zero-point energy; relative to separate molecules; machine-learned potential, ±1.8 kJ/mol)

1,3-butadiene: CC(=O)C1CC=CCO1, barrier 84 kJ/mol, ΔE -116 kJ/mol
cyclopentadiene: CC(=O)[C@@H]1O[C@@H]2C=C[C@H]1C2, barrier 57 kJ/mol, ΔE -58 kJ/mol
hydrogen sulfide: CC(O)(S)C=O, barrier 133 kJ/mol, ΔE -57 kJ/mol
ammonia: CC(=O)C(N)O, barrier 101 kJ/mol, ΔE -67 kJ/mol
nitrone: CN1COC(C)(C=O)O1, barrier 17 kJ/mol, ΔE -77 kJ/mol
phenol: CC(=O)[C@@H](O)[C@H]1C=CC=CC1=O, barrier 78 kJ/mol, ΔE -7 kJ/mol